Calculated reactions, lowest barriers found (electronic energies, gas phase; relative to separate molecules; closed-shell steps only)

C[C@@]12C[C@@H]1CC/C2=C\N

| product | barrier (kcal/mol) | reaction energy (kcal/mol) |
|---|---|---|
| C[C@@]12C[C@@H]1CC[C@H]2C=N | 71.0 ± 0.6 | 0.6 ± 0.6 |
| CC1=C(CN)CC=CC1 | 73.0 ± 0.6 | -5.4 ± 0.6 |
| C=C1/C(=C/N)CCC1C | 73.5 ± 2.1 | -7.6 ± 0.6 |
| CC1=C(C=N)CCC1C | 77.5 ± 0.7 | -12.3 ± 0.6 |
| CC1=CCCC/C1=C\N | 88.8 ± 0.6 | -14.0 ± 0.6 |

CNC(O)C=S.CNCSO

| product | barrier (kcal/mol) | reaction energy (kcal/mol) |
|---|---|---|
| CNCSO[C@@H](S)[C@@H](O)NC | 37.0 ± 0.8 | -15.7 ± 0.8 |